Loss of acetylene, calculated reaction energy and barrier (gas phase, no zero-point energy; products apart; closed-shell steps only; ±0.5 kcal/mol)

reaction energy, barrier in kcal/mol
CC[SiH2]/C=C\N → C#C.CC[SiH2]N: 25.3, 64.2
C=CNC#CS → C#C.N=C=CS: 26.5, 64.2
C#CC1(C=C)C=CC(=C)S1 → C#C.C=C=c1ccc(=C)s1: 29.6, 64.2
C=C/C(N=C)=C(\C)Cl → C#C.CN=C=C(C)Cl: 51.3, 80.1
C=C/C(C#CSN)=C/F → C#C.NSC=C=C=CF: 50.2, 80.6
C=C[SiH](C)CCl → C#C.C[SiH2]CCl: 45.8, 95.1